Computed reactions, easiest found (electronic energies, gas phase; reactants and products apart; closed-shell steps only)

Start: C/C=N\NC(CO)C(N)(N)F

| product | reaction energy (kcal/mol) | barrier (kcal/mol) |
|---|---|---|
| C/C=N\NC(CO)C(=N)N.F | 11.0 ± 0.8 | 19.6 ± 0.8 |

Start: C#CC(=C)/C=C(\C)NCC

| product | reaction energy (kcal/mol) | barrier (kcal/mol) |
|---|---|---|
| C#C/C(C)=C/C(=C)NCC | -0.5 ± 0.7 | 37.0 ± 0.7 |
| C#CC(=C)CC(C)=N.C=C | 19.9 ± 0.7 | 57.4 ± 0.7 |
| C#C/C(C)=C\C(=C)NCC | -3.1 ± 0.7 | 70.1 ± 0.7 |

Start: CC1=COC(C)=C(C)O1

| product | reaction energy (kcal/mol) | barrier (kcal/mol) |
|---|---|---|
| CC#CC.CC(=O)C=O | 24.6 ± 0.4 | 67.8 ± 0.4 |
| C#CC.CC(=O)C(C)=O | 20.7 ± 0.4 | 68.4 ± 0.4 |
| C=C=C(C)O/C=C(/C)O | 26.1 ± 0.4 | 80.6 ± 0.4 |
| C=C=CO/C(C)=C(/C)O | 30.2 ± 0.4 | 82.5 ± 0.4 |
| C=C1OC[C@@]2(C)O[C@@]12C | 3.7 ± 0.4 | 88.7 ± 0.4 |

Start: O=C=C=C1C2CN12

| product | reaction energy (kcal/mol) | barrier (kcal/mol) |
|---|---|---|
| C=CN=C=C=C=O | -45.0 ± 0.5 | 23.0 ± 0.5 |
| C=NC=C=C=C=O | -20.9 ± 0.5 | 40.8 ± 0.5 |
| O=CC#CC1C=N1 | -6.9 ± 0.5 | 54.9 ± 0.5 |
| O=C=C=CC1C=N1 | -10.4 ± 0.5 | 55.7 ± 0.5 |

Start: COC[C@@H](C(C)C)[C@@H](O)OC

| product | reaction energy (kcal/mol) | barrier (kcal/mol) |
|---|---|---|
| CO.COCC(C=O)C(C)C | 14.8 ± 0.4 | 47.1 ± 0.4 |
| CO/C=C(/COC)C(C)C.O | 18.4 ± 0.4 | 68.7 ± 0.4 |
| COC=O.COCCC(C)C | 0.3 ± 0.4 | 90.1 ± 0.4 |

Start: CN1C=NC1O.N/C(O)=C(/N)S

| product | reaction energy (kcal/mol) | barrier (kcal/mol) |
|---|---|---|
| CN1[C@@H](O)N[C@@H]1[C@@](N)(S)C(=N)O | -23.4 ± 0.8 | 20.5 ± 0.9 |

Start: CO/C(=C\CO)ON

| product | reaction energy (kcal/mol) | barrier (kcal/mol) |
|---|---|---|
| CC(CO)C(=O)ON | -41.6 ± 0.6 | 71.2 ± 0.6 |

Start: CCC/C(CS)=C1/CO1

| product | reaction energy (kcal/mol) | barrier (kcal/mol) |
|---|---|---|
| CCC/C(=C/S)C1CO1 | -8.0 ± 0.6 | 45.7 ± 0.6 |